Computed reactions and their energies (electronic energies, gas phase; relative to separate molecules; products apart, ions in contact; closed-shell steps only; from a machine-learned potential)

Br.C#CC#CC
1. C=C=C=C(C)Br; ΔE = -20.1 ± 0.5 kcal/mol
2. C=C(Br)C#CC; ΔE = -28.5 ± 0.5 kcal/mol
3. CC=C=C=CBr; ΔE = -18.3 ± 0.5 kcal/mol
4. C#C/C=C(\C)Br; ΔE = -29.3 ± 0.5 kcal/mol
5. CC#C/C=C/Br; ΔE = -29.2 ± 0.5 kcal/mol
C#CC=C.FB(F)F
1. C=C/C(F)=C/B(F)F; ΔE = -2.1 ± 0.6 kcal/mol
2. C=C/C(=C/F)B(F)F; ΔE = 4.3 ± 0.6 kcal/mol
3. C#CC(F)CB(F)F; ΔE = 20.7 ± 0.6 kcal/mol
4. C#CC(CF)B(F)F; ΔE = 22.2 ± 0.6 kcal/mol
5. C=CC#CB(F)F.F; ΔE = 22.0 ± 0.6 kcal/mol
6. FCC=C=CB(F)F; ΔE = 14.9 ± 0.6 kcal/mol
7. C#C/C=C/B(F)F.F; ΔE = 27.1 ± 0.6 kcal/mol
8. C#C/C=C\B(F)F.F; ΔE = 28.9 ± 0.6 kcal/mol
9. FC=C=CCB(F)F; ΔE = 22.8 ± 0.6 kcal/mol
CN(N)SN
1. CN=[NH2+].N[S-]; ΔE = 35.7 ± 2.0 kcal/mol
2. C=NSN.N; ΔE = -7.6 ± 0.3 kcal/mol
C#CB(O)O.NN
1. NN/C=C/B(O)O; ΔE = -34.7 ± 0.5 kcal/mol
2. C=C(NN)B(O)O; ΔE = -34.6 ± 0.5 kcal/mol
COC(=O)CCC(=O)Br
1. Br.COC(=O)CC=C=O; ΔE = 31.5 ± 0.7 kcal/mol
2. COC1(O)CC=C(Br)O1; ΔE = 31.0 ± 0.6 kcal/mol
3. COC1=CCC(O)(Br)O1; ΔE = 30.6 ± 0.6 kcal/mol
4. CO/C(O)=C/CC(=O)Br; ΔE = 26.8 ± 0.6 kcal/mol
5. COC(=O)C/C=C(\O)Br; ΔE = 20.8 ± 0.6 kcal/mol
6. COC(=O)CCBr.[C-]#[O+]; ΔE = 11.6 ± 0.6 kcal/mol
C=NC(N)OCF
1. C=NC=N.C=O.F; ΔE = 29.0 ± 0.5 kcal/mol
2. C/N=C/N.O=CF; ΔE = -7.9 ± 0.5 kcal/mol
3. C/N=C\N.O=CF; ΔE = -6.3 ± 0.5 kcal/mol
4. C=NC=N.OCF; ΔE = 18.0 ± 0.5 kcal/mol
5. C=O.N/C=N/CF; ΔE = 7.9 ± 0.5 kcal/mol
6. NC/N=C/OCF; ΔE = -1.4 ± 0.5 kcal/mol
7. C=N.N=COCF; ΔE = 15.3 ± 0.5 kcal/mol